Computed reactant, transition state and product (gas phase, no zero-point energy; machine-learned potential, ±0.7 kcal/mol)

CCOCNCCl → C=NCOCC.Cl (loss of hydrogen chloride)

Reactant (Å):
C -0.60 0.69 2.36
C 0.04 -0.24 1.35
O 0.74 0.55 0.41
C 1.32 -0.20 -0.63
N 0.42 -0.79 -1.58
C -0.44 0.05 -2.30
Cl -1.96 0.60 -1.41
H -1.31 1.34 1.86
H 0.16 1.30 2.83
H -1.12 0.11 3.12
H 0.74 -0.93 1.83
H -0.73 -0.83 0.85
H 1.93 -1.00 -0.22
H 1.96 0.50 -1.16
H -0.01 -1.65 -1.27
H 0.07 0.96 -2.58
H -0.84 -0.46 -3.18

Transition state (Å), 26.6 kcal/mol above it:
C -0.51 0.95 2.23
C 0.05 -0.09 1.30
O 0.89 0.59 0.34
C 1.43 -0.25 -0.60
N 0.40 -0.72 -1.55
C -0.27 0.06 -2.31
Cl -2.49 -1.03 -1.11
H -1.15 1.64 1.68
H 0.28 1.51 2.72
H -1.12 0.46 2.99
H 0.67 -0.81 1.83
H -0.75 -0.60 0.77
H 1.88 -1.14 -0.17
H 2.17 0.32 -1.17
H -0.05 -1.63 -1.41
H 0.01 1.11 -2.35
H -1.07 -0.34 -2.91

Product (Å), at 10.8 kcal/mol:
C -0.45 0.92 2.52
C -0.04 0.02 1.38
O 0.65 0.82 0.42
C 1.18 0.09 -0.64
N 0.12 -0.38 -1.53
C 0.15 0.02 -2.73
Cl -2.05 -2.46 -1.04
H -1.11 1.71 2.15
H 0.42 1.38 2.98
H -0.99 0.34 3.27
H 0.63 -0.77 1.73
H -0.91 -0.45 0.92
H 1.71 -0.80 -0.28
H 1.87 0.75 -1.16
H -1.10 -1.55 -1.18
H 0.92 0.68 -3.11
H -0.62 -0.32 -3.41

Changing bonds at start, saddle and product (Å; atoms numbered as listed): N5–H15 1.01, 1.02, 1.73; C6–Cl7 1.84, 2.75, 3.72; Cl7–H15 2.97, 2.53, 1.33


C/C=N\OC(N)(F)OCC → C/C=N\OC(=N)OCC.F (loss of hydrogen fluoride)

Reactant (Å):
C 1.27 -1.69 2.41
C 1.02 -0.26 2.74
N 0.47 0.63 2.02
O 0.05 0.11 0.78
C -0.48 1.14 0.00
N -1.50 1.84 0.67
F 0.59 1.97 -0.33
O -0.99 0.60 -1.13
C -0.07 -0.13 -1.95
C -0.79 -0.46 -3.23
H 1.00 -2.32 3.25
H 2.33 -1.84 2.20
H 0.69 -2.00 1.54
H 1.34 0.12 3.70
H -1.87 2.56 0.06
H -1.12 2.26 1.51
H 0.81 0.47 -2.13
H 0.23 -1.04 -1.42
H -0.16 -1.07 -3.87
H -1.05 0.45 -3.77
H -1.71 -1.01 -3.02

Transition state (Å), 35.3 kcal/mol above it:
C 1.51 -1.58 2.36
C 1.10 -0.19 2.71
N 0.35 0.62 2.07
O -0.11 0.01 0.86
C -0.88 0.83 0.16
N -1.39 1.95 0.60
F 0.36 2.33 -0.98
O -1.29 0.34 -0.97
C -0.28 -0.30 -1.82
C -0.94 -0.50 -3.16
H 1.29 -2.23 3.20
H 2.59 -1.60 2.20
H 1.01 -1.94 1.48
H 1.47 0.25 3.63
H -1.01 2.60 -0.15
H -1.02 2.19 1.51
H 0.54 0.42 -1.85
H 0.02 -1.24 -1.36
H -0.22 -0.95 -3.84
H -1.25 0.46 -3.56
H -1.80 -1.16 -3.08

Product (Å), at 2.3 kcal/mol:
C 1.66 -1.53 2.29
C 1.05 -0.26 2.78
N 0.34 0.57 2.12
O 0.19 0.14 0.78
C -0.59 1.01 0.07
N -1.14 2.06 0.48
F -2.64 3.66 -1.00
O -0.74 0.61 -1.18
C -0.08 -0.59 -1.64
C -0.49 -0.78 -3.07
H 1.77 -2.23 3.10
H 2.66 -1.32 1.89
H 1.07 -1.97 1.49
H 1.19 0.05 3.80
H -2.10 3.08 -0.48
H -0.93 2.22 1.46
H 1.00 -0.47 -1.54
H -0.40 -1.43 -1.02
H -0.03 -1.69 -3.47
H -0.18 0.06 -3.68
H -1.57 -0.88 -3.15

Changing bonds at start, saddle and product (Å; atoms numbered as listed): C5–F7 1.40, 2.26, 3.52; N6–H15 1.01, 1.06, 1.70; F7–H15 2.56, 1.63, 0.95


CC(=C1CCCC1)N1CO1 → C/C(=N/C=O)C1CCCC1

Reactant (Å):
C 0.80 2.20 0.54
C -0.17 1.18 0.02
C -0.05 -0.13 0.23
C 1.14 -0.74 0.96
C 0.75 -2.21 1.14
C -0.16 -2.50 -0.05
C -1.00 -1.23 -0.17
N -1.31 1.78 -0.61
C -1.04 2.33 -1.89
O -1.67 1.09 -1.89
H 1.81 2.02 0.16
H 0.50 3.21 0.25
H 0.85 2.18 1.63
H 1.34 -0.24 1.90
H 2.04 -0.65 0.35
H 0.18 -2.33 2.06
H 1.62 -2.87 1.19
H -0.76 -3.40 0.07
H 0.45 -2.62 -0.96
H -1.82 -1.26 0.55
H -1.44 -1.08 -1.15
H -0.01 2.33 -2.25
H -1.65 3.18 -2.19

Transition state (Å), 18.3 kcal/mol above it:
C 0.30 2.16 1.44
C -0.24 1.46 0.22
C 0.13 0.09 0.01
C 1.39 -0.50 0.59
C 1.09 -2.00 0.73
C 0.11 -2.26 -0.41
C -0.78 -1.02 -0.40
N -1.01 2.17 -0.55
C -1.31 1.56 -1.84
O -2.49 0.95 -1.58
H 1.37 2.36 1.32
H -0.21 3.11 1.54
H 0.17 1.57 2.34
H 1.69 -0.02 1.52
H 2.20 -0.34 -0.12
H 0.60 -2.19 1.69
H 1.99 -2.61 0.68
H -0.46 -3.19 -0.28
H 0.64 -2.33 -1.36
H -1.55 -1.10 0.38
H -1.36 -0.83 -1.31
H -0.51 0.84 -2.11
H -1.36 2.35 -2.60

Product (Å), at -63.1 kcal/mol:
C -0.23 1.91 1.43
C -0.35 1.47 0.00
C 0.16 0.11 -0.38
C 1.46 -0.36 0.32
C 1.24 -1.85 0.66
C -0.03 -2.26 -0.08
C -0.87 -0.99 -0.05
N -0.91 2.28 -0.82
C -1.14 1.95 -2.15
O -1.91 1.10 -2.53
H 0.79 2.23 1.64
H -0.90 2.74 1.61
H -0.46 1.09 2.11
H 1.66 0.21 1.22
H 2.31 -0.22 -0.34
H 1.09 -1.97 1.74
H 2.10 -2.47 0.39
H -0.53 -3.11 0.37
H 0.20 -2.52 -1.12
H -1.27 -0.83 0.96
H -1.70 -0.98 -0.75
H 0.31 0.08 -1.46
H -0.62 2.62 -2.85

Changing bonds at start, saddle and product (Å; atoms numbered as listed): N8–O10 1.50, 2.17, 2.31; C9–H22 1.09, 1.11, 2.46; C3–H22 3.49, 2.34, 1.09